Easiest computed reactions found for FC(F)(F)C1CO1, by partner (electronic energies, gas phase; relative to separate molecules; closed-shell steps only; from a machine-learned potential, ±0.6 kcal/mol)

- dimethylborane → CB(C)OC(C)C(F)(F)F (barrier 34.5 kcal/mol, reaction energy -82.9 kcal/mol)
- hydroxyborane → BOCC(O)C(F)(F)F (barrier 35.0 kcal/mol, reaction energy -27.5 kcal/mol)
- hydrogen bromide → OCC(Br)C(F)(F)F (barrier 37.4 kcal/mol, reaction energy -31.6 kcal/mol)
- methylamine → CNCC(O)C(F)(F)F (barrier 43.9 kcal/mol, reaction energy -36.0 kcal/mol)
- methanol → COCC(O)C(F)(F)F (barrier 44.3 kcal/mol, reaction energy -31.0 kcal/mol)
- hydroxylamine → ONCC(O)C(F)(F)F (barrier 46.2 kcal/mol, reaction energy -35.6 kcal/mol)
- phosphine → FC(F)(F)C1C[PH3]O1 (barrier 49.7 kcal/mol, reaction energy -18.0 kcal/mol)
- methanethiol → CSCC(O)C(F)(F)F (barrier 50.1 kcal/mol, reaction energy -37.7 kcal/mol)
- 1,3-butadiene → C/C=C\C[C@@H]1O[C@@H]1C(F)(F)F (barrier 54.4 kcal/mol, reaction energy -23.3 kcal/mol)
- methyl vinyl ether → CO[C@@H]1CC[C@@H](C(F)(F)F)O1 (barrier 55.5 kcal/mol, reaction energy -55.4 kcal/mol)
- water → OCC(O)C(F)(F)F (barrier 55.9 kcal/mol, reaction energy -25.9 kcal/mol)